Calculated relative energies of isomers, kcal/mol (gas phase, electronic energies; best shapes found; ±0.6 kcal/mol)

FC(F)=C1C=CC1 < C=CC=C=C(F)F < FC(F)C1=CC=C1
0.0, 6.7, 29.7

---

CC(=O)C1NC(=O)NC1=O < CC(=O)c1[nH]c(=O)[nH]c1O < CC(=O)C(N=C=O)C(N)=O < CC(=O)C1NC(O)=NC1=O < CC(=O)C1NC(=O)N=C1O < CC(=O)C1N=C(O)NC1=O < CC(=O)C(=C=O)NC(N)=O < C[C@]1(O)[C@@H]2C(=O)NC(=O)N21
0.0, 9.1, 15.0, 15.8, 17.8, 18.0, 26.5, 29.8

---

CC1OCC(=S)S1 < C=C(S)SC(C)=O < CC1OC=C(S)S1 < CC(=S)OCC=S < C=CSC(=S)CO < C=COCC(=S)S < CC(S)OC=C=S < C[CH-][S+]1SC12CO2
0.0, 1.6, 9.6, 14.2, 14.8, 22.0, 35.2, 60.8

---

C=C(CC(N)=O)C(=O)S < C=C(CC(N)=O)C(O)=S < CC1(CC(N)=O)SC1=O < C=C1CC(N)(O)SC1=O < C=C(CC(=N)O)C(O)=S < C=C1CC(=N)OC1(O)S < C=C(/C=C(\N)O)C(O)=S
0.0, 0.3, 3.8, 6.4, 12.7, 21.4, 24.7